Computed reactant, transition state and product (electronic energies, gas phase; machine-learned potential, ±0.6 kcal/mol)

CC[C@H]1NC[C@@H]1C → C/C=C/C(C)CN

Reactant (Å):
C -0.036 1.159 2.367
C -0.649 1.081 0.976
C -0.329 -0.220 0.250
N -1.492 -1.055 -0.195
C -0.745 -1.358 -1.455
C 0.229 -0.198 -1.189
C 1.711 -0.398 -1.406
H -0.395 0.340 2.991
H 1.051 1.083 2.315
H -0.282 2.096 2.864
H -0.306 1.925 0.374
H -1.735 1.178 1.052
H 0.304 -0.852 0.881
H -2.251 -0.422 -0.427
H -0.260 -2.331 -1.369
H -1.339 -1.335 -2.366
H -0.124 0.705 -1.695
H 2.284 0.449 -1.027
H 2.050 -1.295 -0.885
H 1.947 -0.514 -2.464

Transition state (Å), 82.1 kcal/mol above it:
C 0.143 1.263 2.523
C -0.079 1.173 1.043
C -0.029 -0.056 0.338
N -1.884 -0.980 -0.264
C -0.925 -1.296 -1.333
C 0.127 -0.207 -1.154
C 1.559 -0.485 -1.586
H -0.125 0.325 3.011
H 1.192 1.464 2.751
H -0.452 2.055 2.972
H -0.186 2.075 0.454
H -1.165 0.413 0.719
H 0.201 -0.939 0.920
H -2.439 -0.190 -0.613
H -0.478 -2.273 -1.125
H -1.359 -1.336 -2.335
H -0.234 0.713 -1.624
H 2.229 0.332 -1.315
H 1.928 -1.400 -1.121
H 1.610 -0.617 -2.666

Product (Å), at -13.3 kcal/mol:
C 0.480 1.328 2.631
C 0.227 1.164 1.166
C 0.403 0.031 0.486
N -2.328 -0.661 -0.666
C -1.047 -1.097 -1.201
C 0.138 -0.148 -0.977
C 1.377 -0.682 -1.691
H 0.829 0.397 3.074
H 1.230 2.097 2.817
H -0.427 1.637 3.153
H -0.121 2.042 0.627
H -2.233 -0.445 0.318
H 0.751 -0.852 1.020
H -2.616 0.198 -1.117
H -0.804 -2.068 -0.761
H -1.167 -1.263 -2.273
H -0.129 0.826 -1.399
H 2.221 -0.003 -1.577
H 1.668 -1.649 -1.278
H 1.184 -0.817 -2.756

Bond lengths, start to saddle to product (Å; atoms in order): C2–H12 1.09, 1.36, 3.06; C3–N4 1.50, 2.16, 3.04; N4–H12 2.57, 1.85, 1.01


N=C/N=C1\SN1CN → N=CN=C=[N+]([S-])CN (ring opening)

Reactant (Å):
N -2.375 1.638 -2.007
C -1.190 1.315 -1.697
N -0.746 1.142 -0.370
C 0.450 0.783 -0.226
S 1.930 0.262 -0.973
N 1.326 0.466 0.768
C 1.022 -0.771 1.541
N 0.316 -1.772 0.809
H -2.926 1.749 -1.155
H -0.454 1.153 -2.483
H 0.459 -0.386 2.392
H 1.981 -1.140 1.893
H 0.747 -2.679 0.829
H -0.663 -1.831 1.024

Transition state (Å), 16.9 kcal/mol above it:
N -2.315 2.101 -2.070
C -1.198 1.578 -1.817
N -0.633 1.484 -0.522
C 0.229 0.763 -0.092
S 2.285 -0.124 -0.772
N 1.098 0.125 0.560
C 0.840 -0.889 1.580
N 0.172 -2.012 0.968
H -2.766 2.431 -1.220
H -0.563 1.173 -2.597
H 0.198 -0.452 2.343
H 1.826 -1.095 2.000
H 0.801 -2.464 0.315
H -0.097 -2.688 1.669

Product (Å), at 13.6 kcal/mol:
N -2.380 2.574 -1.615
C -1.553 1.646 -1.416
N -0.587 1.687 -0.362
C 0.184 0.790 -0.098
S 2.620 -0.058 -0.503
N 1.050 -0.023 0.289
C 0.732 -1.062 1.291
N 0.525 -2.299 0.585
H -2.248 3.322 -0.935
H -1.533 0.761 -2.044
H -0.179 -0.777 1.816
H 1.587 -1.036 1.968
H 1.392 -2.565 0.133
H 0.266 -3.030 1.234

Bond lengths, start to saddle to product (Å; atoms in order): C4–S5 1.74, 2.34, 2.61


C#C[Si@H]1C[C@@](Br)(C#N)S1 → C#C[SiH](Br)CC(=S)C#N

Reactant (Å):
C -1.045 0.866 -3.214
C -0.909 0.258 -2.173
Si -0.685 -0.646 -0.624
C 0.911 -0.326 0.303
C 0.186 -0.070 1.648
Br 0.269 -1.683 2.766
C 0.741 1.019 2.437
N 1.196 1.904 3.027
S -1.537 0.285 1.107
H -1.163 1.400 -4.126
H -1.076 -2.047 -0.824
H 1.343 0.613 -0.047
H 1.689 -1.080 0.372

Transition state (Å), 36.0 kcal/mol above it:
C -1.283 0.599 -2.987
C -0.981 0.014 -1.967
Si -0.519 -0.895 -0.440
C 1.032 -0.067 0.240
C 0.245 0.539 1.369
Br -0.204 -2.172 2.034
C 0.834 1.211 2.478
N 1.342 1.786 3.348
S -1.392 0.576 1.078
H -1.548 1.109 -3.882
H -0.843 -2.277 -0.773
H 1.370 0.741 -0.418
H 1.868 -0.671 0.571

Product (Å), at -11.9 kcal/mol:
C -2.000 0.094 -2.409
C -1.275 -0.449 -1.603
Si -0.141 -1.280 -0.464
C 0.964 -0.067 0.439
C 0.310 0.972 1.304
Br -1.238 -2.546 0.962
C 1.229 1.842 1.992
N 1.996 2.527 2.528
S -1.285 1.179 1.502
H -2.643 0.569 -3.109
H 0.745 -2.164 -1.232
H 1.579 0.447 -0.309
H 1.675 -0.633 1.050

Bond lengths, start to saddle to product (Å; atoms in order): Si3–S9 2.14, 2.29, 3.35; C5–Br6 1.97, 2.83, 3.86; Si3–Br6 3.67, 2.80, 2.20